Isomers by computed energy, kcal/mol (gas phase, no zero-point energy; best shapes found; ±1 kcal/mol)

C\N=C(O)/N=C/N=C(/N)CF < CNC(=O)N1C=NC1(N)CF < C/N=C(/O)N1C=NC1(N)CF
0.0, 2.7, 22.2

C[C@]1(O)C[C@H](COC(F)(F)F)C(=O)O1 < CC(=O)CC(COC(F)(F)F)C(=O)O < CC(=O)OC(=O)C(C)COC(F)(F)F < CC1(O)CC(COC(F)(F)F)=C(O)O1
0.0, 3.0, 5.8, 23.0